Calculated relative energies of isomers, kcal/mol (gas phase, electronic energies; best shapes found; machine-learned potential, ±0.6 kcal/mol)

CCC1OC=NCO1  0.0
C1CN2COC1OC2  7.4
[CH-]1CC2OC[NH+]1CO2  75.6

CC[C@@]1(N)SC[C@H](C)[C@H]1S  0.0
C=C(C)[C@@H](S)[C@](N)(S)CC  16.8
C=C(C)[C@@H](S)[C@]([NH3+])([S-])CC  35.5